Calculated reactions, lowest barriers found (gas phase, electronic energies; products apart; closed-shell steps only; ±0.7 kcal/mol)

From BN(C)[C@H](C)O[C@H](N)CO

| product | barrier (kcal/mol) | reaction energy (kcal/mol) |
|---|---|---|
| BN(C)C(C)O.N=CCO | 61.1 | 18.9 |
| BN(C)C=C.NC(O)CO | 71.0 | 18.6 |
| BN(C)C(C)OC(=C)N.O | 85.9 | 11.9 |
| BNC.C=COC(N)CO | 86.2 | 24.2 |
| BN(C)C(C)OCN.C=O | 112.6 | 27.1 |